OCCCO with 6 partners: lowest calculated barriers found (gas phase, no zero-point energy; reactants and products apart; closed-shell steps only; from a machine-learned potential)

| partner | products | barrier (kcal/mol) | reaction energy (kcal/mol) |
|---|---|---|---|
| nitrone | CN(O)COCCCO | 16.6 ± 0.7 | -13.4 ± 0.7 |
| trimethylphosphine | C[PH](C)(C)OCCCO | 40.0 ± 0.7 | +10.8 ± 0.6 |
| boron trifluoride | F.OCC(CO)B(F)F | 60.2 ± 0.6 | +34.1 ± 0.6 |
| phosphine | OCCCOP.[H][H] | 69.0 ± 0.4 | +5.4 ± 0.4 |
| dimethylamine | CN(C)CCCO.O | 75.0 ± 0.6 | -6.8 ± 0.6 |
| methanol | COCCCO.O | 77.0 ± 0.3 | -3.7 ± 0.3 |